Computed reactions, easiest found (electronic energies, gas phase; reactants and products apart; closed-shell steps only; from a machine-learned potential)

Reactions of CC(S)N(C)OCN
- CC([S-])[NH+](C)OCN: ΔE 21.9 ± 0.6 kcal/mol, Ea = 29.7 ± 0.6 kcal/mol  ([1,3] hydrogen shift)
- C=N.CC(S)N(C)O: ΔE 18.8 ± 0.6 kcal/mol, Ea = 53.7 ± 0.6 kcal/mol
- C=NC(C)S.NCO: ΔE -16.4 ± 0.6 kcal/mol, Ea = 57.5 ± 0.6 kcal/mol
- CC(OCN)N(C)S: ΔE -22.3 ± 0.6 kcal/mol, Ea = 57.9 ± 0.7 kcal/mol
- C/N=C(/C)S.NCO: ΔE -24.8 ± 0.6 kcal/mol, Ea = 58.2 ± 0.6 kcal/mol

Reactions of C=C1C[C@H](N)[C@@H](C)C(N)=N1
- C=C(CC(N)CC)N=C=N: ΔE 22.5 ± 0.7 kcal/mol, Ea = 97.0 ± 0.7 kcal/mol
- C=C(CC=N)/N=C(/N)CC: ΔE 20.0 ± 0.7 kcal/mol, Ea = 104.7 ± 0.7 kcal/mol

Reactions of CC1(C)C=CC(=O)CC1
- CC1(C)C=CC(O)=CC1: ΔE 11.9 ± 0.4 kcal/mol, Ea = 69.8 ± 0.4 kcal/mol  ([1,3] hydrogen shift)
- CC1(C)C=C=C(O)CC1: ΔE 50.7 ± 0.4 kcal/mol, Ea = 72.5 ± 0.4 kcal/mol  ([1,3] hydrogen shift)
- C=C.CC(C)=CC=C=O: ΔE 50.7 ± 0.4 kcal/mol, Ea = 74.2 ± 0.4 kcal/mol  (retro-[4+2] cycloaddition)
- C[C@@]12CCC(=O)[C@@H](C1)C2: ΔE 9.2 ± 0.4 kcal/mol, Ea = 77.6 ± 2.0 kcal/mol
- C=CC(C)(C)CC=C=O: ΔE 30.4 ± 0.4 kcal/mol, Ea = 81.9 ± 2.0 kcal/mol
- C[C@]12CCC(O)=C[C@H]1C2: ΔE 19.4 ± 0.4 kcal/mol, Ea = 93.3 ± 2.0 kcal/mol

Reactions of C[BH-]1CC(=O)C(C)[NH2+]1
- CBNC(C)C(C)=O: ΔE -11.8 ± 0.6 kcal/mol, Ea = 60.1 ± 0.6 kcal/mol
- C=[BH-][NH2+]C(C)C(C)=O: ΔE 32.7 ± 0.6 kcal/mol, Ea = 71.4 ± 0.6 kcal/mol

Reactions of C#COC(O)O.CC(C)(P)CN
- CC(C)(P)CNC[C]OC(O)O: ΔE -2.8 ± 0.8 kcal/mol, Ea = 61.1 ± 2.2 kcal/mol  (addition)

Reactions of C=C(O)/C(C)=N\C=O
- C=C1OC(O)N=C1C: ΔE -9.2 ± 0.6 kcal/mol, Ea = 29.9 ± 0.6 kcal/mol
- CC1=NC(O)CC1=O: ΔE -16.7 ± 0.6 kcal/mol, Ea = 36.9 ± 0.6 kcal/mol
- C/C(O)=C(\C)N=C=O: ΔE -18.8 ± 0.6 kcal/mol, Ea = 58.7 ± 0.6 kcal/mol  ([1,5] hydrogen shift)